[R]C=CC=O with hydrogen bromide (addition): computed barriers for 11 substituents R (electronic energies, gas phase; relative to separate molecules; lowest routes found; machine-learned potential)

R = dimethylamino: Br.CN(C)/C=C/C=O → CN(C)/C=C/C(O)Br

| R | barrier (kJ/mol) | reaction energy (kJ/mol) |
|---|---|---|
| dimethylamino | 12 ± 2 | -20 ± 2 |
| 4-methoxyphenyl | 45 ± 4 | -32 ± 4 |
| isopropenyl | 58 ± 2 | -35 ± 2 |
| isopropyl | 61 ± 2 | -36 ± 2 |
| 4-pyridyl | 61 ± 3 | -38 ± 3 |
| chloromethyl | 67 ± 2 | -39 ± 2 |
| 2-thienyl | 68 ± 3 | -31 ± 3 |
| bromo | 70 ± 2 | -39 ± 2 |
| silyl | 72 ± 2 | -42 ± 2 |
| trifluoromethyl | 78 ± 3 | -47 ± 3 |
| carbamoyl | 86 ± 3 | -46 ± 3 |